Computed reactions and their energies (gas phase, electronic energies; relative to separate molecules; products apart, ions in contact; closed-shell steps only; machine-learned potential)

**C=P.CN(C)CN=C=N**
* CPN(C#N)CN(C)C, energy change -163 ± 3 kJ/mol
* CN(C)CN1[C]NPC1, energy change -84 ± 3 kJ/mol
* CN(C)/C=N/C(=N)CP, energy change -160 ± 3 kJ/mol
* CN(C)CN1PCC1=N, energy change -140 ± 3 kJ/mol
* C=PC(=N)NCN(C)C, energy change -102 ± 3 kJ/mol


**C=[N+](C)[O-].O=C1C=C(C(=O)O)C(=O)N1**
* CN(O)CC1=C(C(=O)O)C(=O)NC1=O, energy change -101 ± 4 kJ/mol
* C=NO.COC(=O)C1=CC(=O)NC1=O, energy change 3 ± 4 kJ/mol
* C=NC.O=C(O)C1=CC(=O)[NH+]([O-])C1=O, energy change 228 ± 4 kJ/mol
* C=NOC1(OC)NC(=O)C=C1C(=O)O, energy change 4 ± 4 kJ/mol


**CCC(C)(P)CN**
* C=C(C)CC.NP, energy change 48 ± 2 kJ/mol
* CC.CC(=P)CN, energy change 76 ± 2 kJ/mol
* C=N.CCC(C)P, energy change 91 ± 2 kJ/mol


**C=CC=C.N=C=NCC(F)(F)F**
* C=CC1C/C(=N\CC(F)(F)F)N1, energy change -69 ± 4 kJ/mol
* N=C1CC=CCN1CC(F)(F)F, energy change -158 ± 4 kJ/mol
* C=CCCC(=N)/N=C/C(F)(F)F, energy change -64 ± 4 kJ/mol
* FC(F)(F)C/N=C1\CC=CCN1, energy change -154 ± 4 kJ/mol
* C=CCCN(C#N)CC(F)(F)F, energy change -79 ± 4 kJ/mol
* C=CC(C)C(=N)/N=C/C(F)(F)F, energy change -68 ± 4 kJ/mol
* C=CCCN=C=NCC(F)(F)F, energy change -60 ± 4 kJ/mol


**COCC#[O+]**
* C/[O+]=C1/CO1, energy change 46 ± 1 kJ/mol
* C=C=O.C=[OH+], energy change 25 ± 1 kJ/mol
* COC1=[O+]C1, energy change 46 ± 1 kJ/mol


**C#[N+][O-].O=C1C=C(C2CCC2)C(=O)N1**
* O=C1NC(=O)[C@]2(C3CCC3)ON=C[C@H]12, energy change -182 ± 4 kJ/mol
* O=C1C=C(C2CCC2)C(O/C=N\O)=N1, energy change -14 ± 4 kJ/mol
* O=C1C=C(C2CCC2)C(=O)N1/C=N\O, energy change -113 ± 4 kJ/mol
* C=NOC1=C(C2CCC2)C(=O)NC1=O, energy change -94 ± 4 kJ/mol